[R]C1CN=NN1 ([1,2] hydrogen shift): computed barriers against R (gas phase, no zero-point energy; closed-shell steps only; lowest routes found; ±0.6 kcal/mol)

R = phenyl: c1ccc(C2CN=NN2)cc1 → c1ccc(C2CN=[NH+][N-]2)cc1

| R | barrier (kcal/mol) | reaction energy (kcal/mol) |
|---|---|---|
| cyclobutyl | 63.8 | 15.8 |
| fluoromethyl | 64.2 | 15.0 |
| phenyl | 64.3 | 16.6 |
| isopropyl | 64.8 | 15.5 |
| difluoromethyl | 65.5 | 15.2 |